Isomers by computed energy, kcal/mol (gas phase, no zero-point energy; best shapes found; ±0.6 kcal/mol)

CNc1cc[nH]c1 < CNC1=CC=NC1 < C/N=C1\C=CNC1 < C=NC1=CCNC1 < C/N=C1/[CH-][NH+]=CC1 < CN1C/C1=C\C=N
0, 6, 10, 22, 36, 47

---

C[C@H]1P[C@H]1P(C)C < CP(C)/C=C\CP ≈ C=CC(P)P(C)C
0, 6, 6

---

COc1nc(C)c[nH]1 < COC1=NCC(C)=N1 < COC1N=CC(C)=N1
0, 8, 22

---

C=C[C@]1([C@H](O)OCC)NP1 < CCO[C@@H](O)[C@@]12NP1[C@@H]2C < CCO[C@H]1O[C@H](C)[C@@]12NP2
0, 4, 8

---

CC1=NCCOC(=S)S1 < C=CNC(=C)SC(=O)S < C=CNC(=C)SC(O)=S < C=C1NCCOC(=S)S1 < C1CO[C@]23SC[C@@]2(N1)S3 ≈ C=NC(=C)SC(=S)OC < C=C=NCCOC(=S)S
0, 2, 7, 10, 17, 17, 22

---

C=C(O)C(=O)C(C)C < CC1CCC(O)=C1O < C[C@@H]1CC(=O)[C@@]1(C)O < C=C(O)[C@]1(O)C[C@H]1C
0, 2, 9, 25

---

C=CC(C)CC(=O)SC=S < CCC1C=C(SC=S)OC1 < C/C=C/COC(=S)CC=S < C=C(OC/C=C/C)SC=S
0, 8, 14, 25

---

CC[C@@H]1C[Si@@](C)(O)S[C@@H]1C < CC[C@@H]1C[Si@H](O)C[C@]1(C)S < CC[C@@H]1C[Si@@H](C)O[C@]1(C)S < CC[C@H](C[Si@@H](C)O)C(C)=S < C=C(S)[C@H](CC)C[Si@@H](C)O
0, 29, 34, 38, 45

---

C=C(CC)C(=C)C(C)CC < C=C(CC)[C@]1(C)CC[C@H]1C < C=CCCC(C)C(=C)CC
0, 3, 4

---

C/C=C(/C)C(=O)CCC < CCCC1=C(C)CCO1 < CCCC(=O)C1(C)CC1 < CCCC1=C(C)[CH-]C[OH+]1
0, 1, 4, 77